Easiest reactions found, calculated (gas phase, no zero-point energy; products apart; closed-shell steps only; machine-learned potential)

reaction, barrier, reaction energy (kcal/mol)
O=C1CN=N1 >> C=C=O.N#N  19.4 ± 0.3  -55.3 ± 0.4
O=C1CN=N1 >> N#[N+]/C=C/[O-]  72.6 ± 2.1  -13.7 ± 0.4
O=C1CN=N1 >> OC1=CN=N1  95.2 ± 0.3  44.8 ± 0.6
C[C@]12O[C@@]1(SS)CN2O >> CC1(O)C(SS)=CN1O  62.6 ± 0.7  -13.7 ± 0.6
C[C@]12O[C@@]1(SS)CN2O >> C[C@@]12N=C[C@]1(SS)O2.O  67.4 ± 2.1  -5.7 ± 0.6
C[C@]12O[C@@]1(SS)CN2O >> C=C1OC1(CNO)SS  81.6 ± 0.6  5.1 ± 0.6